Isomers, calculated energies in kcal/mol (electronic energies, gas phase; best shapes found)

CC1=CCC(Cl)(Cl)NC1=O < CC1=CCC(Cl)(Cl)N=C1O < CC1=C(O)NC(Cl)(Cl)C=C1 < CC1=C([O-])[NH2+]C(Cl)(Cl)C=C1
0.0, 11.0 ± 0.7, 18.3 ± 0.7, 41.4 ± 0.7

---

C=C1O[C@]2(Cl)OS[C@H]1S2 < C=C(C=S=O)OC(=S)Cl < ClC12OSCC(=CS1)O2 < Cl[C@@]12OS[C@]3(C[C@@H]3S1)O2 < C=C([O-])/C=[S+]\OC(=S)Cl
0.0, 2.9 ± 0.6, 14.2 ± 0.6, 27.4 ± 0.6, 41.6 ± 2.1

---

N=CC(=O)C(=N)N=C=C=CN < N=CC=C=NC(=N)C1=CNO1 < N=C(N=C=C=CN)C1=CNO1
0.0, 51.3 ± 0.8, 58.9 ± 0.8

---

CC1(O)NOCC1=O < CC(=O)C(=O)CON < CC(=O)/C(O)=C/ON < C=C(O)C(=O)CON
0.0, 4.4 ± 0.6, 4.6 ± 0.6, 11.8 ± 0.6

---

NC1=NCCC1 < N=C1CCCN1 < NC1=CCCN1 < CCCN=C=N < C=N/C(N)=C\C < N[C@]12C[C@H]1CN2
0.0, 1.8 ± 0.4, 13.2 ± 0.4, 18.0 ± 0.4, 28.5 ± 0.4, 47.0 ± 0.4

---

C[C@H]1CCN[C@]1(O)Cl < CC(CCN)C(=O)Cl < C/C(CCN)=C(/O)Cl
0.0, 0.4 ± 0.6, 19.2 ± 0.6